Computed activation energies (electronic energies, gas phase; ±0.6 kcal/mol)

reaction, barrier (kcal/mol)
C/C(C#CCl)=N/SNCO>>CC1=C=C(Cl)[NH+](CO)S[N-]1  33
C/C=C\C(=S)C(C)OC>>C=C/C=C(\S)C(C)OC  27
C/C=C\C(=S)C(C)OC>>C/C=C\C(S)=C(\C)OC  56
C/C=C\C(=S)C(C)OC>>COC(C)C1=CCCS1  58
C/C=C\C(=S)C(C)OC>>C=COC.CCC=C=S  71